Calculated reactions (electronic energies, gas phase; relative to separate molecules; from a machine-learned potential)

Reactions of C[C@H]1S[C@]1(N)N=O

| product | barrier (kcal/mol) | kind |
|---|---|---|
| C/C=C(\N)SN=O | 40.7 ± 0.6 |  |
| C/C(S)=C(\N)N=O | 41.0 ± 0.5 |  |
| CC(=S)C(N)N=O | 47.0 ± 0.5 |  |


Reactions of C/N=C\[C@H](N)S[C@H](C)OC

| product | barrier (kcal/mol) | kind |
|---|---|---|
| C=N/C=C/N.COC(C)S | 44.6 ± 0.7 |  |
| C/N=C\[C@H](N)[C@H](C)SOC | 85.3 ± 0.7 |  |


Reactions of CC1=NC1C#CC(O)=C(F)F

| product | barrier (kcal/mol) | kind |
|---|---|---|
| CC1=NC(F)(F)C(O)=C=C=C1 | 45.0 ± 2.1 | [1,5] shift of a group |
| C=C=NC=C=CC(O)=C(F)F | 52.2 ± 0.8 |  |
| C[C@]12[C@H]3C(=C=C(O)C1(F)F)N32 | 61.2 ± 0.8 |  |
| CC1=NC1=C=C=C(O)C(F)F | 68.6 ± 0.8 | [1,5] hydrogen shift |


Reactions of C=CC(=C)C#N.S=C1CNS1

| product | barrier (kcal/mol) | kind |
|---|---|---|
| N#CC1=CCC2(CNS2)SC1 | 18.2 ± 0.8 | [4+2] cycloaddition |
| C=CC(C#N)CSC1=CNS1 | 27.8 ± 0.8 | addition |
| C=C=C(C#N)CSC1CNS1 | 38.9 ± 0.8 | addition |
| C=CC(=C)C(=N)N1CC(=S)S1 | 51.2 ± 0.8 | addition |


Reactions of B[C@H]1C[C@H]1Cl.NC1=CONC1

| product | barrier (kcal/mol) | kind |
|---|---|---|
| N[C@]1(B[C@H]2C[C@H]2Cl)CNOC1 | -1.3 ± 0.8 | addition |
| NC1=CN[OH+][C@H]1[BH2-][C@H]1C[C@H]1Cl | 47.1 ± 0.8 | addition |


Reactions of NOC1=NCC1O

| product | barrier (kcal/mol) | kind |
|---|---|---|
| C=N/C(=C/O)ON | 31.7 ± 0.5 | ring opening |
| C=N/C(=C\O)ON | 46.2 ± 0.5 | ring opening |
| NO/C=N/CC=O | 64.1 ± 2.1 |  |


Reactions of C/C(N)=N/O.CC(=S)OCl

| product | barrier (kcal/mol) | kind |
|---|---|---|
| C/C(N)=N/OC(C)(S)OCl | 33.0 ± 0.7 | addition |
| CC(=S)N/C(C)=N\O.OCl | 37.7 ± 0.7 |  |
| CC(=N)N(O)C(C)(S)OCl | 38.7 ± 0.7 | addition |
| C[C@H](OCl)S[C@](C)(N)N=O | 40.9 ± 0.7 | addition |
| C[C@](N)(N=O)[C@@](C)(S)OCl | 41.7 ± 0.7 | addition |
| C=C(N)N(O)SC(C)OCl | 47.0 ± 0.7 | addition |


Reactions of CC1=C(N=O)S[C@H]2O[C@@H]12

| product | barrier (kcal/mol) | kind |
|---|---|---|
| C=C1/C(=N\O)S[C@H]2O[C@@H]12 | 21.1 ± 0.6 | [1,5] hydrogen shift |
| C/C(=C/C=O)C(=S)N=O | 26.5 ± 2.1 |  |
| C=C1/C(=[NH+]/[O-])S[C@H]2O[C@@H]12 | 35.3 ± 0.7 | [1,4] hydrogen shift |
| CC1=C(N=O)SCC1=O | 42.2 ± 0.6 |  |